Isomers, calculated energies in eV (gas phase, electronic energies; best shapes found)

N=C1N=CCOC1Cl < N[C@]12N=C1CO[C@H]2Cl < NC1=N[C]COC1Cl
0.00, 2.16 ± 0.02, 2.24 ± 0.09

CCC(=N)C(C)Cl < CC/N=C(\Cl)CC < C=CC(N)(Cl)CC < C/C=C(/Cl)C(C)N < CC[C@]1(Cl)N[C@@H]1C < C[CH-]/[NH+]=C(/Cl)CC
0.00, 0.02 ± 0.02, 0.17 ± 0.02, 0.37 ± 0.02, 0.67 ± 0.02, 1.81 ± 0.02

CC(=O)COC(O)Cl < O[C@@H]1CO[C@@H](Cl)OC1 < OC[C@H]1CO[C@]1(O)Cl < OC/C=C\OC(O)Cl < O[C@H](Cl)OC[C@@H]1CO1
0.00, 0.09 ± 0.02, 0.47 ± 0.02, 0.71 ± 0.02, 1.21 ± 0.02

C[C@H]1NCC[C@H](N)C1=O < CC1=C(O)C(N)CCN1 < C=C[C@H](N)C(=O)[C@@H](C)N < CC(C=O)NCCC=N
0.00, 0.14 ± 0.03, 0.66 ± 0.03, 0.90 ± 0.03

C[C@H]1C[C@](C)(S)CCO1 < CC[C@H]1OCC[C@@]1(C)S < C=C[C@@](C)(S)[C@H](O)CC < C/C=C/C(C)(S)CCO < CCOC(CC)C(C)=S < CCCOCCC(C)=S
0.00, 0.22 ± 0.03, 0.64 ± 0.03, 0.71 ± 0.03, 0.76 ± 0.03, 0.85 ± 0.03

N=C1CC(=O)OC2(CCC2)C1 < CC1(OC(=O)CC#N)CCC1 < N=C(C=C1CCC1)CC(=O)O < N=C(CC(=O)O)CC1=CCC1 < N=C(C=C=O)CC1(O)CCC1
0.00, 0.01 ± 0.03, 0.45 ± 0.03, 0.58 ± 0.03, 1.14 ± 0.03